Calculated reactions (gas phase, no zero-point energy; closed-shell steps only; from a machine-learned potential)

reaction, barrier (kJ/mol)
CC(=O)[S+]1CC1CO -> CC1=[S+]CCC(O)O1 | 126 ± 2
CC(=O)[S+]1CC1CO -> CC1=[S+]C(CO)CO1 | 132 ± 2
CC(=O)[S+]1CC1CO -> CC1(O)OCC2C[S+]21 | 171 ± 2
OC1CCCC(Cl)=N1 -> N=C(Cl)CCCC=O | 195 ± 2
OC1CCCC(Cl)=N1 -> ClC1=CCCC=N1.O | 246 ± 2
OC1CCCC(Cl)=N1 -> OC1(Cl)CCCC=N1 | 292 ± 2
OC1CCCC(Cl)=N1 -> OC1CCC=C(Cl)N1 | 349 ± 2
OC1CCCC(Cl)=N1 -> OC1CCC(CCl)=N1 | 363 ± 3
OC1CCCC(Cl)=N1 -> CCC/C(Cl)=N\C=O | 376 ± 2
C[C@@H](CN)[C@@H]1C[C@]1(C)O -> C=C([C@H](C)O)[C@@H](C)CN | 255 ± 3
C[C@@H](CN)[C@@H]1C[C@]1(C)O -> C.C[C@@H](CN)[C@@H]1CC1=O | 409 ± 3
C[C@@H](CN)[C@@H]1C[C@]1(C)O -> C=N.CC[C@@H]1C[C@]1(C)O | 440 ± 3
CC[C@@]1(C)[C@@H](C)[C@@]1(C)O -> C=C(O)C(C)(CC)CC | 298 ± 9
CC[C@@]1(C)[C@@H](C)[C@@]1(C)O -> C=C1[C@H](C)[C@]1(C)CC.O | 318 ± 2